Isomers, calculated energies in kcal/mol (gas phase, no zero-point energy; best shapes found; ±0.5 kcal/mol)

BNC(=O)/C=N/S  0
BN/N=C/C(=O)S  14
O=CC1BNN1S  42
BN[N+](=S)/C=C/[O-]  43
BNN(S)C=C=O  54

---

C[C@H]1C[Se][C@@H]1C  0
C=CC(C)[Se]C  6
C/C=C/C[Se]C  7
C[Se][C@H]1C[C@@H]1C  13